Loss of ethane, calculated (gas phase, electronic energies; products apart; closed-shell steps only; ±0.03 eV)

barrier, reaction energy in eV
CCC1(C)NCCCN1 | C=C1NCCCN1.CC | 3.63 | 0.78
CCC(O)(CF)OC | CC.COC(=O)CF | 3.65 | 0.03
CCC(O)(CC)C(C)N | CC.CCC(=O)C(C)N | 3.74 | 0.40
C=CN[C@@](CC)(CO)[C@@H](C)F | C=C/N=C(\CO)C(C)F.CC | 4.65 | 0.87
CCC(F)NC | C/N=C/F.CC | 4.80 | 0.88
CCC(F)NNC | CC.CN/N=C/F | 4.90 | 0.87